Lowest calculated barriers found (gas phase, electronic energies; products apart; closed-shell steps only; from a machine-learned potential)

**CCC(=O)/N=C/c1cccs1**
  C=C.O=C=NCc1cccs1   Ea = 243 ± 3 kJ/mol, energy change +98 ± 3 kJ/mol  (loss of ethylene)

**O=C(CC1CC1)/N=C/OC(F)(F)F**
  [O-]C(=C\C1CC1)/[NH+]=C/OC(F)(F)F   Ea = 273 ± 4 kJ/mol, energy change +155 ± 4 kJ/mol  ([1,3] hydrogen shift)
  C=C(C)CC(=O)/N=C/OC(F)(F)F   Ea = 300 ± 9 kJ/mol, energy change -34 ± 4 kJ/mol
  O=C(C/N=C/OC(F)(F)F)C1CC1   Ea = 508 ± 4 kJ/mol, energy change +22 ± 4 kJ/mol

**C=C1CCCC(C)OC1=O**
  C=CCCCC(=C)C(=O)O   Ea = 209 ± 2 kJ/mol, energy change +30 ± 2 kJ/mol
  CC1CCCC2=C(OC2)O1   Ea = 263 ± 2 kJ/mol, energy change +147 ± 2 kJ/mol  (ring closure (ring of 4))
  C=C(C=O)CCCC(C)=O   Ea = 271 ± 2 kJ/mol, energy change +45 ± 2 kJ/mol
  CC(=O)CCCC(C)=C=O   Ea = 277 ± 2 kJ/mol, energy change +60 ± 2 kJ/mol
  C=CC(C)OC(=O)C(=C)C   Ea = 288 ± 2 kJ/mol, energy change +50 ± 2 kJ/mol
  C[C@]12CCC[C@@]1(C)C(=O)O2   Ea = 376 ± 2 kJ/mol, energy change -58 ± 2 kJ/mol